Partners for C=C=O: lowest calculated barriers found (gas phase, electronic energies; relative to separate molecules; closed-shell steps only; machine-learned potential)

| partner | products | barrier (kcal/mol) | reaction energy (kcal/mol) |
|---|---|---|---|
| nitrone | C=C1OCN(C)O1 | 6.9 ± 0.5 | -20.8 ± 0.5 |
| formaldehyde oxide | C=C1OCOO1 | -2.5 ± 0.2 | -52.2 ± 0.2 |
| formic acid | C=C(O)OC=O | 12.0 ± 0.2 | -7.0 ± 0.2 |
| pyrrole | C=C1O[C@H]2C=C[C@@H]1N2 | 22.9 ± 0.6 | 11.7 ± 0.6 |
| trimethylphosphine | CC(=O)CP(C)C | 61.4 ± 0.5 | -28.3 ± 0.5 |
| acetic acid | C=C(O)OC(C)=O | 9.7 ± 0.3 | -7.7 ± 0.3 |